Calculated reactions, lowest barriers found (gas phase, electronic energies; reactants and products apart)

product, barrier, reaction energy (kcal/mol)

Start: CNC(CS)/C(N)=C/OC
CN[C@@H]1CS[C@@]1(N)COC	32 ± 1	0 ± 1
CN[C@@H]1CS[C@H](OC)[C@H]1N	56 ± 1	-12 ± 1
CN[C@@H](CS)C(=N)[C@@H](C)O	70 ± 1	-15 ± 1

* * *

Start: C=CCC(S)CC
C=CC.CCC=S	42 ± 1	22 ± 1  (loss of propene)
CC[C@@H]1C[C@H](C)S1	51 ± 2	-6 ± 1
CCC1CCCS1	60 ± 2	-19 ± 1
C=C/C=C\CC.S	68 ± 1	18 ± 1  (loss of hydrogen sulfide)
C=CC/C=C\C.S	70 ± 1	22 ± 1  (loss of hydrogen sulfide)
C=CC/C=C/C.S	71 ± 1	21 ± 1  (loss of hydrogen sulfide)
C=CCC=S.CC	89 ± 2	23 ± 1  (loss of ethane)

* * *

Start: OC1(Br)N=N1.[SiH3]C1=NN1
OC1(Br)NN1N1N=C1[SiH3]	23 ± 1	-2 ± 1  (addition)
[SiH3]C1(OC2(Br)N=N2)NN1	27 ± 1	-22 ± 1  (addition)

* * *

Start: COC(OCO)C(C)=C=S
CO/C=C(\C)C(=S)OCO	29 ± 1	-19 ± 1  ([1,3] shift of a group)
C=O.COC(O)C(C)=C=S	50 ± 1	17 ± 1  (loss of formaldehyde)
CO[C@@H]1OCOC(=S)[C@@H]1C	55 ± 1	-21 ± 1

* * *

Start: C#CN1COC(C)(Cl)OC1
C#CN1COC(=C)OC1.Cl	36 ± 1	27 ± 1  (loss of hydrogen chloride)
C#CN(CCl)COC(C)=O	46 ± 1	-10 ± 1
C=[C-][N+]1=COC(C)(Cl)OC1	61 ± 1	30 ± 1  ([1,4] hydrogen shift)
C#CN(CO)COC(=C)Cl	80 ± 1	23 ± 1
ClC12CC[C]N(CO1)CO2	93 ± 1	32 ± 1

* * *

Start: C=CC(=C\C)/C(Cl)=N/N=C/C
C/C=N/N=C(\Cl)C1=CCC1C	44 ± 1	3 ± 1  (ring closure (ring of 4))
C=CC(=C=N/N=C/C)C=C.Cl	58 ± 1	33 ± 1  (loss of hydrogen chloride)

* * *

Start: NC1OC=C1F.NCC(F)C=O
NC[C@@H](F)[C@@H](O)N[C@@H]1OC=C1F	31 ± 1	-15 ± 1  (addition)
NC[C@@H](F)[C@H](O)[C@@H]1OC(N)=C1F	37 ± 1	-20 ± 1  (addition)
NCCF.O=CNC1OC=C1F	76 ± 1	-10 ± 1

* * *

Start: NC(=O)C(=O)O.O=CCC(O)O
NC(=O)C(=O)OC(O)CC(O)O	14 ± 1	-6 ± 1  (addition)
N=C(OC(O)CC(O)O)C(=O)O	46 ± 1	5 ± 1  (addition)
NC(=O)C(=O)OC(O)CC=O.O	57 ± 1	4 ± 1

* * *

Start: CC(C)(CCO)N=O
C=CO.CC(C)=NO	46 ± 2	2 ± 1
C=CC(C)(C)N=O.O	69 ± 1	12 ± 1  (loss of water)
C=O.CC(C)(C)N=O	93 ± 1	17 ± 1  (loss of formaldehyde)

* * *

Start: CC[C@@H](C)[C@H](C)C(=S)CC=O
CC[C@@H](C)/C(C)=C1/C[C@@H](O)S1	49 ± 1	4 ± 1
CC[C@@H](C)[C@H](C)/C(S)=C/C=O	51 ± 1	1 ± 1  ([1,3] hydrogen shift)
CCC(C)/C(C)=C(\S)CC=O	59 ± 1	2 ± 1  ([1,3] hydrogen shift)
CCC(C)C(C)[C-]1C2CO[S+]12	79 ± 1	62 ± 1
CC(=S)[C@@H](C)[C@H](C)[C@H](C)C=O	92 ± 1	-1 ± 1

* * *

Start: CSC(=N)C1(S)CN1
CSC(=N)C(=S)CN	32 ± 1	-12 ± 1
[CH2-]/[NH+]=C(\S)C(=N)SC	44 ± 1	7 ± 1  (ring opening)
CNC(=S)C(=N)SC	62 ± 1	-26 ± 1
CSC(=N)C1=NC1.S	68 ± 1	29 ± 1  (loss of hydrogen sulfide)

* * *

Start: CCC(=C=C=C=N)SC
C=S.CCC#CC=C=N	44 ± 1	22 ± 1
C=[S+]C(=C=C=C[NH-])CC	58 ± 1	16 ± 1  ([1,6] hydrogen shift)
C=C.CSC#CC=C=N	59 ± 1	23 ± 1  (loss of ethylene)
CCC(=C=C1C=N1)SC	61 ± 1	25 ± 1
CSC1(C#CC=N)CC1	70 ± 1	-2 ± 1
C=S.CCC=C=C=C=N	71 ± 2	30 ± 1